Lowest calculated barriers found (electronic energies, gas phase; relative to separate molecules; products apart, ions in contact; closed-shell steps only)

Start: CC1C=C1S.[NH2+]=C([BH2-]Br)CS
1. C[C@@H]1C[C@@]1(S)SCC(=[NH2+])[BH2-]Br; Ea = 1.73 ± 0.09 eV   energy change -1.86 ± 0.03 eV  (addition)
2. C[C@@H]1[C@@H](S)[C@@H]1/[NH+]=C(/[BH2-]Br)CS; Ea = 3.08 ± 0.03 eV   energy change -1.65 ± 0.03 eV  (addition)

* * *

Start: C=CB1[C@H](C#CO)CN[C@@H]1C
1. C=C1B2C(=CCN[C@@H]2C)[C@H]1O; Ea = 2.98 ± 0.03 eV   energy change -0.44 ± 0.03 eV

* * *

Start: CC1=C(C#CN=O)OC1
1. C=C(C)C(=O)C#CN=O; Ea = 1.29 ± 0.03 eV   energy change -1.02 ± 0.03 eV  (ring opening)

* * *

Start: CCC(C)(C)OC(C)=S
1. CC(=O)S.CC=C(C)C; Ea = 1.58 ± 0.03 eV   energy change +0.51 ± 0.03 eV
2. C=C(C)CC.CC(=O)S; Ea = 1.62 ± 0.03 eV   energy change +0.55 ± 0.03 eV
3. C=CC(C)(C)OC(C)S; Ea = 2.69 ± 0.03 eV   energy change +0.76 ± 0.03 eV
4. C=C(S)OC(C)(C)CC; Ea = 2.74 ± 0.03 eV   energy change +0.75 ± 0.03 eV  ([1,3] hydrogen shift)
5. C=C=S.CCC(C)(C)O; Ea = 3.25 ± 0.03 eV   energy change +1.39 ± 0.03 eV
6. CC(C)=S.CCC(C)=O; Ea = 3.83 ± 0.03 eV   energy change +0.55 ± 0.03 eV
7. CCC(C)(O)CC(C)=S; Ea = 5.05 ± 0.03 eV   energy change +0.13 ± 0.03 eV

* * *

Start: CC(C)(C)C(C=[OH+])CCl
1. C[C+](C)C(C)(C)C=O.Cl; Ea = 1.73 ± 0.03 eV   energy change +0.59 ± 0.03 eV  (loss of hydrogen chloride)
2. C.CC(C)=C(C=[OH+])CCl; Ea = 2.38 ± 0.03 eV   energy change +0.12 ± 0.03 eV  (loss of methane)
3. CC(C)(C)/C(=C/[OH2+])CCl; Ea = 2.59 ± 0.03 eV   energy change +0.62 ± 0.03 eV

* * *

Start: C=c1snc(NC)c1=C
1. C=[NH+][C-]1NSC(=C)C1=C; Ea = 2.34 ± 0.03 eV   energy change +1.92 ± 0.03 eV  ([1,4] hydrogen shift)
2. C=c1s[nH]/c(=N/C)c1=C; Ea = 2.50 ± 0.03 eV   energy change +0.67 ± 0.03 eV  ([1,3] hydrogen shift)
3. C=C1[S+]=NC([N-]C)=C1C; Ea = 2.97 ± 0.10 eV   energy change +1.64 ± 0.09 eV  ([1,4] hydrogen shift)
4. C=C1C/C1=C(/N=S)NC; Ea = 4.02 ± 0.09 eV   energy change +2.86 ± 0.09 eV  ([1,5] shift of a group)
5. C=CC(=C)SN=C=NC; Ea = 4.15 ± 0.03 eV   energy change +1.19 ± 0.03 eV
6. C=C1C(C)=S=N/C1=N\C; Ea = 4.56 ± 0.03 eV   energy change +0.68 ± 0.03 eV  (hydrogen shift)